Isomers, calculated energies in kcal/mol (gas phase, electronic energies; best shapes found)

C/P=C(\[SiH3])C(O)C=O  0.0
CP(C=O)C1([SiH3])CO1  17.9 ± 0.6
C/P=C(/[SiH3])O/C=C\O  18.2 ± 0.6
CP[C@]1([SiH3])O[C@@H]1C=O  18.8 ± 0.6
CP1[C@@H](O)[C@H]2O[C@]21[SiH3]  19.5 ± 0.6
CP1C(=[SiH2])[C@H](O)[C@@H]1O  23.5 ± 0.6

C1=COPC1  0.0
O=C/C=C\P  18.6 ± 0.3
O/C=C\C=P  20.8 ± 0.3

CCB1C=CN=C(F)SC1  0.0
CCCB1C=C/C(=N/F)S1  13.2 ± 0.7
CCB1CC=C/C(=N/F)S1  14.3 ± 0.7
CC[B-]1(F)C=CN=C=[S+]C1  14.4 ± 0.7
CCB1C=C/C(=N/F)CS1  15.1 ± 0.7
CCB1C=C/C(=N/F)SC1  33.4 ± 0.7
CCB1C=[S+]C([N-]F)=CC1  78.6 ± 2.1

CC=C1SCS1  0.0
CC(=C=S)CS  6.6 ± 0.4
CC#CCSS  13.7 ± 0.4
CC#CSCS  20.5 ± 0.4

CN[C@@H]1S[C@]1(C)SN  0.0
CN[C@@H]1SC[C@@H]1SN  4.2 ± 0.6
C/[NH+]=C/C(C)([S-])SN  9.2 ± 0.6

FC1SN=C1CCl  0.0
C=C(N=S)C(F)Cl  13.2 ± 2.1
F/C=C(\CCl)N=S  15.4 ± 2.1

COC1(C)[S+]2[B-]13CCCC23F  0.0
COC(C)(S)B1CCC=C1F  2.5 ± 0.8
CC/C=C(/F)B1SC1(C)OC  3.9 ± 0.8
COC1(C)SB1CC/C=C/F  7.5 ± 0.8
CC(C)(OS)B1CCC=C1F  12.7 ± 0.8

C[C@@H](O)[C@H]1OCCN=C1C=N  0.0
CC(O)/C=C(\C#N)NCCO  0.2 ± 0.8
C[C@@H](O)[C@H]1OCCNC1=C=N  18.9 ± 0.8
C[C@@H](O)[C@H]1O[CH-]C[NH2+]C1=C=N  93.0 ± 0.8

C[C@@H]1OS[C@H]2CC[C@@H]12  0.0
C=C/C=C/SOCC  12.3 ± 0.6
C=C/C=C\SOCC  13.8 ± 0.6
CCOSC1C=CC1  24.9 ± 0.6

C#CCC1CP1  0.0
C#CC/C=C/P  3.9 ± 0.4
C=C1CC1C=P  5.7 ± 0.4